Loss of carbon monoxide, calculated barrier and reaction energy (gas phase, electronic energies; products apart; closed-shell steps only; from a machine-learned potential)

barrier, reaction energy in kcal/mol
CC(C=O)CC(=O)F>>CC(C=O)CF.[C-]#[O+]  97 ± 1  22 ± 1
CCC(=C=O)CCS>>CCC1CCS1.[C-]#[O+]  50 ± 1  -3 ± 1
O=C(F)C1CCSC1>>FC1CCSC1.[C-]#[O+]  94 ± 1  17 ± 1
CCC(C)(C=O)C=O>>CC/C(C)=C/O.[C-]#[O+]  42 ± 1  6 ± 1
C=C1SC(=O)C1=O>>C=C1SC1=O.[C-]#[O+]  36 ± 1  22 ± 1
O=C1CCCO[SiH2]1>>C1CO[SiH2]C1.[C-]#[O+]  45 ± 1  -1 ± 1
C=CC1(C)COC1=O>>C=CC1(C)CO1.[C-]#[O+]  89 ± 1  25 ± 1
C/N=C/C(C)C(=O)Br>>C/N=C/C(C)Br.[C-]#[O+]  72 ± 2  8 ± 1
CS/C(O)=C(/C)OC=O>>CS/C(O)=C(/C)O.[C-]#[O+]  52 ± 1  5 ± 1
O=C=C(O)/C(Cl)=C(\O)C1CO1>>O=C(/C(Cl)=C/O)C1CO1.[C-]#[O+]  36 ± 1  -21 ± 1